[1,5] hydrogen shift: 15 computed examples (electronic energies, gas phase; closed-shell steps only; ±0.6 kcal/mol)

barrier, reaction energy in kcal/mol
CCC1(C)CN=CC=C1C | CC[C@]1(C)C=NC=C[C@H]1C | 43.7 | +3.4
C=C/C(O)=C(\C)C(=S)CBr | C=CC(=O)/C(C)=C(\S)CBr | 8.1 | +3.0
CC(=C=C=C/C(N)=N\O)C=O | CC(=C=C/C=C(/N)N=O)C=O | 35.4 | +5.5
OC1=CCN=C1CCl | OC1=C(CCl)N=CC1 | 35.0 | +2.6
CC(=C=N)N=C(C)C | C/C(C#N)=N/C(C)C | 32.6 | -25.2
C=C1NCC/C1=N/N | CC1=C(N=N)CCN1 | 27.7 | -1.6
C=C(C#CBC)SCl | CB=C=C=C(C)SCl | 59.2 | +10.4
N#C/C(=C/N)C1=NCC1 | N#C/C(CN)=C1\CC=N1 | 90.5 | +19.5
N#CC(N)C#CC=N | N#CC([NH3+])C#C[C-]=N | 65.7 | +62.8
C=C=C=C(F)COCC | CC#C/C(F)=C/OCC | 59.3 | -12.9
C=C1C(N)=C(C)CSC1C | CC1=CSC(C)C(C)=C1N | 57.9 | -3.7
CC1CN=C(C=S)CO1 | CC1C=N/C(=C/S)CO1 | 67.0 | +1.8
C/N=C/C1=C(C)CCC1C | C=C1CCC(C)/C1=C/NC | 35.0 | +8.3
CC(=C=N)N=C(C)C | C=C(C)/N=C(/C)C=N | 34.5 | -8.5
C=C=C=C(O)CSC | CC#C/C(O)=C/SC | 53.9 | -13.4